Reactions found by calculation (gas phase, electronic energies; reactants and products apart; closed-shell steps only; from a machine-learned potential)

C(#[CH:1])[O:2][S:3][CH3:4]>>C(=[CH2:1])=[O:2].[S:3]=[CH2:4]
broken O2-S3, C4-H5; formed C1-H5
energy change -26 ± 1 kcal/mol, barrier 20 ± 1 kcal/mol

* * *

C=[C:1]=C[PH:2]O.C[C:3]1=[CH:4]SCC1>>C=[C:1](/C=[P:2]\O)[C:3]1(C)CCS[CH2:4]1
broken P2-H5; formed C1-C3, H5-C4
energy change -39 ± 1 kcal/mol, barrier 31 ± 1 kcal/mol

C=C=C[PH:1]O.C[C:2]1=[CH:3]SCC1>>C=C=C[P:1](O)[C:2]1(C)CCS[CH2:3]1
broken P1-H4; formed P1-C2, H4-C3
energy change -27 ± 1 kcal/mol, barrier 33 ± 1 kcal/mol

C1CC([CH3:3])=[CH:4]S1.C=[C:1]=[CH:2]PO>>C=[CH:1][C@@H:2](PO)[C@@H:4]1SCCC1=[CH2:3]
broken C3-H5; formed C1-H5, C2-C4
energy change -29 ± 1 kcal/mol, barrier 34 ± 1 kcal/mol

C[C:3]1=[CH:4]SCC1.OP[CH:2]=C=[CH2:1]>>C[C@@H:3]1CCS[C@H:4]1[C@@H:2](C#[CH:1])PO
broken C1-H5; formed C2-C4, H5-C3
energy change -21 ± 1 kcal/mol, barrier 37 ± 1 kcal/mol

* * *

CC1(/C=[N:1]/[OH:2])COC1>>CC1(/C=[NH+:1]/[O-:2])COC1
broken O2-H3; formed N1-H3
energy change 13 ± 1 kcal/mol, barrier 58 ± 1 kcal/mol

CC1(/[CH:1]=[N:2]/[OH:3])COC1>>CC1([C:1]#[N:2])COC1.[OH2:3]
broken C1-H4, N2-O3; formed O3-H4
energy change -31 ± 1 kcal/mol, barrier 61 ± 1 kcal/mol

C[C:1]1(/C=N/O)[CH2:2][O:3][CH2:4]1>>C[C:1](/C=N/O)=[CH2:4].[CH2:2]=[O:3]
broken C1-C2, O3-C4
energy change 4 ± 1 kcal/mol, barrier 64 ± 1 kcal/mol

C[C:1]1(/C=[N:2]/O)[CH2:3][O:4][CH2:5]1>>C[C:1]1=C[N:2](O)[CH2:3]1.[O:4]=[CH2:5]
broken C1-C5, C3-O4; formed N2-C3
energy change 31 ± 1 kcal/mol, barrier 71 ± 1 kcal/mol

CC1(/[CH:1]=N/[OH:2])COC1>>CC1([CH2:1]N=[O:2])COC1
broken O2-H3; formed C1-H3
energy change 16 ± 1 kcal/mol, barrier 77 ± 1 kcal/mol

* * *

C#CN(CC)[NH2:1].O=[C:2]1[C@@H](Cl)[C@@H:3]1F>>C#CN(CC)[NH:1][C:2](=O)C(Cl)[CH2:3]F
broken N1-H4, C2-C3; formed N1-C2, H4-C3
energy change -67 ± 1 kcal/mol, barrier 21 ± 1 kcal/mol

* * *

C[C@:1]12CN[C@H:2]([CH2:3]1)[C:4]2=S>>C[C:1]1=[C:4]([S-])[CH2:3][CH:2]=[NH+]C1
broken C1-C3, C2-C4; formed C3-C4
energy change 8 ± 1 kcal/mol, barrier 31 ± 1 kcal/mol

C[C@]12C[NH:1][C@H]([CH2:2]1)[C:3]2=S>>C[C@]12C[NH2+:1][C@@H]3[C@@H:2]1[C@@:3]32[S-]
broken C2-H4; formed N1-H4, C2-C3
energy change 40 ± 1 kcal/mol, barrier 61 ± 1 kcal/mol

* * *

C=CC(C)(N=[C:1]=[O:2])N[NH2:3]>>C=CC1(C)N=[C:1]([OH:2])[NH:3]N1
broken N3-H4; formed C1-N3, O2-H4
energy change -1 ± 1 kcal/mol, barrier 48 ± 1 kcal/mol

C[C:2](C=[CH2:1])(N=C=O)[NH:3][NH2:4]>>C/[C:2](=C\[CH3:1])N=C=O.[NH:3]=[NH:4]
broken C2-N3, N4-H5; formed C1-H5
energy change 17 ± 1 kcal/mol, barrier 54 ± 1 kcal/mol

C=CC(C)(N=[C:1]=O)N[NH2:2]>>C=CC(C)(/N=[CH:1]/[O-])[NH+]=[NH:2]
broken N2-H3; formed C1-H3
energy change 56 ± 1 kcal/mol, barrier 57 ± 1 kcal/mol

* * *

CC[C@@:1]12N[NH:2][C@@H:3]1[O:4]2>>CC/[C:1]([NH+]=[NH:2])=[CH:3]\[O-:4]
broken C1-O4, N2-C3
energy change -26 ± 1 kcal/mol, barrier 17 ± 1 kcal/mol

CC[C@:1]12O[C@H:4]1[NH:3][NH:2]2>>CC[C:1](O[CH:4]=[NH:3])=[NH:2]
broken C1-C4, N2-N3
energy change -58 ± 1 kcal/mol, barrier 40 ± 2 kcal/mol

CC[C@@]12N[NH:1][C@@H:2]1[O:3]2>>CCC1([OH:3])N[N:1]=[CH:2]1
broken N1-H4, C2-O3; formed O3-H4
energy change -22 ± 1 kcal/mol, barrier 55 ± 1 kcal/mol

CC[C@:1]12[C@H](N[NH:2]1)[O:3]2>>CC[C:1]1=[N:2]NC1[OH:3]
broken C1-O3, N2-H4; formed O3-H4
energy change -24 ± 1 kcal/mol, barrier 56 ± 1 kcal/mol

CC[C@:1]12O[C@H:3]1N[NH:2]2>>CC[CH:1]1O[CH:3]=[NH+][N-:2]1
broken C1-C3, N2-H4; formed C1-H4
energy change -14 ± 1 kcal/mol, barrier 64 ± 2 kcal/mol

CC[C@@:1]12N[NH:2][C@@H:3]1O2>>CC[C:1]1=[NH+][N-:2][CH2:3]O1
broken C1-C3, N2-H4; formed C3-H4
energy change -14 ± 1 kcal/mol, barrier 64 ± 1 kcal/mol

* * *

C1OC[NH:2]CO1.C[C:1]#CSN>>C[CH:1]([C]SN)[N:2]1COCOC1
broken N2-H3; formed C1-N2, C1-H3
energy change 9 ± 1 kcal/mol, barrier 61 ± 2 kcal/mol

C1NCO[CH2:3]O1.CC#[C:1][S:2]N>>CC#[CH:1].N[S:2][CH:3]1OCNCO1
broken C1-S2, C3-H4; formed C1-H4, S2-C3
energy change 4 ± 1 kcal/mol, barrier 119 ± 1 kcal/mol

* * *

C1SNC[C@@H]([C@@H:2]([CH3:1])[Cl:3])S1>>C1SNCC([CH:2]=[CH2:1])S1.[ClH:3]
broken C1-H4, C2-Cl3; formed Cl3-H4
energy change 21 ± 1 kcal/mol, barrier 61 ± 1 kcal/mol

C[C@H:1]([Cl:2])[C@@H:3]1SCS[NH:5][CH2:4]1>>C/[CH:1]=[CH:3]/SCS[N:5]=[CH2:4].[ClH:2]
broken C1-Cl2, C3-C4, N5-H6; formed Cl2-H6
energy change 35 ± 1 kcal/mol, barrier 80 ± 2 kcal/mol

C[C@@H](Cl)[C@H:1]1SCS[NH:3][CH2:2]1>>CC(Cl)[CH2:1]SCS[N:3]=[CH2:2]
broken C1-C2, N3-H4; formed C1-H4
energy change 15 ± 1 kcal/mol, barrier 107 ± 1 kcal/mol

* * *

CC1(S)C([CH2:3][S:2][CH3:1])=[CH:4]1>>CC1(S)C(=[CH2:3])[CH2:4]1.[CH2:1]=[S:2]
broken C1-H5, S2-C3; formed C4-H5
energy change 16 ± 1 kcal/mol, barrier 41 ± 1 kcal/mol

CSCC1=[CH:1][C:2]1(C)[SH:3]>>CSCC(=[CH2:1])[C:2](C)=[S:3]
broken C1-C2, S3-H4; formed C1-H4
energy change -34 ± 1 kcal/mol, barrier 41 ± 1 kcal/mol

CS[CH2:1]C1=C[C:2]1(C)[SH:3]>>CS/[CH:1]=C1C=[C:2]\1C.[SH2:3]
broken C1-H4, C2-S3; formed S3-H4
energy change 23 ± 1 kcal/mol, barrier 47 ± 1 kcal/mol

CSC[C:1]1=C[C:2]1(C)[SH:3]>>CSC/[CH:1]=C\[C:2](C)=[S:3]
broken C1-C2, S3-H4; formed C1-H4
energy change -32 ± 1 kcal/mol, barrier 57 ± 1 kcal/mol

CSCC1=C[C:1]1([CH3:2])[SH:3]>>CSCC1=C[C:1]1=[S:3].[CH4:2]
broken C1-C2, S3-H4; formed C2-H4
energy change 9 ± 1 kcal/mol, barrier 83 ± 1 kcal/mol

* * *

CS[C@:1]1([SH:2])[C@@H](C)C(=[C:4]=N)[O:3]1>>CS[C:1](C(C)C(=[O:3])[CH:4]=N)=[S:2]
broken C1-O3, S2-H5; formed C4-H5
energy change -44 ± 1 kcal/mol, barrier 28 ± 1 kcal/mol

CS[C@:1]1([SH:2])[C@@H](C)C(=C=N)[O:3]1>>CS[C:1](C(C)C(=C=N)[OH:3])=[S:2]
broken C1-O3, S2-H4; formed O3-H4
energy change -22 ± 1 kcal/mol, barrier 32 ± 1 kcal/mol

CS[C@:1]1(S)[C@@H](C)C(=C=N)[O:2]1>>C/[S+]=[C:1](\S)C(C)C(=C=N)[O-:2]
broken C1-O2
energy change 22 ± 2 kcal/mol, barrier 37 ± 2 kcal/mol

C[C@H]1C(=C=N)O[C@@:2]1([S:1]C)[SH:3]>>CC1C(=C=N)O[C:2]1=[S:3].C[SH:1]
broken S1-C2, S3-H4; formed S1-H4
energy change 10 ± 1 kcal/mol, barrier 37 ± 1 kcal/mol

CS[C@@]1(S)O[C:1](=[C:2]=[NH:3])[C@@H]1C>>CS[C@@]1(S)O[C@@:1]2([C@@H]1C)[CH:2]=[N:3]2
broken N3-H4; formed C1-N3, C2-H4
energy change 5 ± 1 kcal/mol, barrier 63 ± 1 kcal/mol

* * *

N[NH:4][CH:3](CBr)[O:2]C#[CH:1]>>C(=[CH2:1])=[O:2].N/[N:4]=[CH:3]\CBr
broken O2-C3, N4-H5; formed C1-H5
energy change -23 ± 1 kcal/mol, barrier 14 ± 1 kcal/mol

NN[CH:3](CBr)[O:2]C#[CH:1]>>NN[CH:3](CBr)[CH:1]=C=[O:2]
broken O2-C3; formed C1-C3
energy change -34 ± 1 kcal/mol, barrier 23 ± 1 kcal/mol

NN[CH:3]([O:2]C#[CH:1])[CH2:4]Br>>C(=[CH2:1])=[O:2].NN/[CH:3]=[CH:4]/Br
broken O2-C3, C4-H5; formed C1-H5
energy change -13 ± 1 kcal/mol, barrier 23 ± 1 kcal/mol